Computed reactions and their energies (gas phase, no zero-point energy; reactants and products apart; closed-shell steps only; from a machine-learned potential)

reaction, reaction energy (kcal/mol)
CC1(N)CC(=S)O1>>C=C(C)N.O=C=S  -11.3 ± 0.5
CC1(N)CC(=S)O1>>C=C=S.CC(N)=O  +12.1 ± 0.5
BNC(=C=O)CC>>BNC1(C=O)CC1  -1.9 ± 0.5
BNC(=C=O)CC>>BNC#CO.C=C  +57.3 ± 0.5
BNC(=C=O)CC>>BN1C(=O)C1CC  +11.7 ± 0.5
BNC(=C=O)CC>>B=N.CCC#CO  +43.3 ± 0.5
BNC(=C=O)CC>>CCC12N[BH-]1C2=[OH+]  +18.2 ± 0.5
N#C/C=N/C=O.O/C=N\C=C\S>>N#C[C@@H](NC=O)[C@@H](C=S)/N=C\O  -39.9 ± 0.8
N#C/C=N/C=O.O/C=N\C=C\S>>N#C[C@@H]1N=CO[C@H](S)[C@H]1/N=C\O  -33.5 ± 0.8
N#C/C=N/C=O.O/C=N\C=C\S>>N#C[C@@H](NC=O)[C@H](C=S)/N=C\O  -38.1 ± 0.8
CCNOC1(CC)CO1>>CCNOCC(=O)CC  -17.3 ± 0.6
CCNOC1(CC)CO1>>CCNOC(C=O)CC  -15.1 ± 0.6
CCNOC1(CC)CO1>>C/C=C(/CO)ONCC  -6.9 ± 0.6
CCNOC1(CC)CO1>>CC=N.CCC1(O)CO1  -22.6 ± 0.6
C[C@@]1(F)CCO[C@@H]1CC(N)=O>>C[C@@]1(F)CCO[C@@H]1CC(=N)O  +12.8 ± 0.8
C[C@@]1(F)CCO[C@@H]1CC(N)=O>>CC1=CCOC1CC(N)=O.F  +14.1 ± 0.8
C[C@@]1(F)CCO[C@@H]1CC(N)=O>>C[C@@]1(F)CCO[C@@H]1/C=C(\N)O  +23.9 ± 0.8
C[C@@]1(F)CCO[C@@H]1CC(N)=O>>CC(F)(/C=C/C(N)=O)CCO  +12.5 ± 0.8
C[C@@]1(F)CCO[C@@H]1CC(N)=O>>C[C@H]1OCC[C@@]1(C)F.N=C=O  +17.5 ± 0.8
C[C@@]1(F)CCO[C@@H]1CC(N)=O>>CCC(C)(F)C(=O)CC(N)=O  -4.2 ± 0.8
C=CC(=N)Cl.C[C@@H]1C(Cl)[C@H]1C>>C[C@@H]1[C@@H](Cl)[C@H]1CC/C=C(\N)Cl  -15.0 ± 0.8
C=CC(=N)Cl.C[C@@H]1C(Cl)[C@H]1C>>C[C@H]1[C@H](C)[C@H](C(=N)Cl)C[C@H]1Cl  -49.0 ± 0.8
C=CC(=N)Cl.C[C@@H]1C(Cl)[C@H]1C>>C[C@@H]1C(C[C@@H](Cl)C(=N)Cl)[C@H]1C  -22.0 ± 0.8
C[C@@H](F)[C@@H](F)CO>>C=CC(F)CO.F  +16.2 ± 0.5
C[C@@H](F)[C@@H](F)CO>>C/C=C(\F)CO.F  +14.2 ± 0.5
C[C@@H](F)[C@@H](F)CO>>CC(F)/C=C/O.F  +10.5 ± 0.5
C[C@@H](F)[C@@H](F)CO>>C=C(F)C(C)F.O  +12.7 ± 0.5
C[C@@H](F)[C@@H](F)CO>>C=O.CC(F)CF  +22.4 ± 0.5
C[C@@H]([C@H]1C[C@@H]1S)[C@@H](C)S>>C[C@@H](S)[C@@H](C)CCC=S  -4.9 ± 0.6
C[C@@H]([C@H]1C[C@@H]1S)[C@@H](C)S>>C[C@H]([C@@H](C)S)[C@@H](C)C=S  -5.6 ± 0.6
C[C@@H]([C@H]1C[C@@H]1S)[C@@H](C)S>>CC=S.CC[C@H]1C[C@@H]1S  +22.9 ± 0.6
CO[C@@]1(C)O[C@H](Br)C1=O>>COC(C)(Br)C(=O)C=O  -8.2 ± 0.6
C1CC2=NSCN(C1)S2>>C=NCCCC(=S)N=S  +20.8 ± 2.1
C1CC2=NSCN(C1)S2>>S=C1CC/C=N/CSN1  -12.0 ± 0.6
C1CC2=NSCN(C1)S2>>S/C1=N\SC/N=C\CC1  +1.0 ± 0.6
B/C(C)=C(/C)F.CC[C@H]1[C@H]2S[C@@H]12>>BC(S/C=C\CC)/C(C)=C(/C)F  -43.2 ± 0.8
C/C(CF)=C(\C)N(C)CF>>C/C(C(C)CF)=[N+](\C)[CH-]F  +40.8 ± 0.7